Lowest calculated barriers found (gas phase, no zero-point energy; relative to separate molecules; ±4 kJ/mol)

reaction, reaction energy, barrier (kJ/mol)
O=C(O)CC1=CCC1.c1ccncc1>>O=C(O)C[C@@]12CC[C@@H]1[C@@H]1C=C[C@H]2C=N1,-44,116
O=C(O)CC1=CCC1.c1ccncc1>>O=C(O)/C=C1/CC[C@@H]1[C@@H]1C=CN=CC1,12,189
C#C/C=C\OC.O=C=C1N=N1>>CO/C=C\C1=CC(=O)C12N=N2,-280,43
C#C/C=C\OC.O=C=C1N=N1>>C#C/C=C(\OC)C(=O)C1=NN1,-132,173